Calculated relative energies of isomers, eV (gas phase, electronic energies; best shapes found; from a machine-learned potential, ±0.02 eV)

isomer,energy
CC(=O)C(F)F,0.00
O=CCC(F)F,0.08
OCC=C(F)F,0.78
F[C@@H]1CO[C@@H]1F,1.02
FC(F)C1CO1,1.09
FC(F)[C-]1C[OH+]1,3.91

isomer,energy
C=CCC(C)(C)F,0.00
C=CC(C)(C)CF,0.25
C[C@@H]1C[C@@]1(C)CF,0.47

isomer,energy
C/N=N\CC(=O)NCO,0.00
C/N=N\C=C(\O)NCO,0.68
C/N=N\C/C(O)=N\CO,0.79

isomer,energy
C=CC1=NC(S)/C1=C/C,0.00
C=CC1=C(C=C)C(S)N1,0.08
C=C=C(N)/C(C=S)=C\C,0.16
C=C=C1NC(S)/C1=C/C,0.76
C=CC1=[NH+]C([S-])/C1=C/C,0.99

isomer,energy
CC1NCC(=O)CCO1,0.00
C/N=C1/CCOC(C)O1,0.14
CC1OCC=C(CN)O1,0.35
C[C@@H]1OCC[C@@]2(CN2)O1,0.84
C=C[C@]1(O[C@H](C)O)CN1,1.48
CC(O)OCCC1=NC1,1.61
C=COCCC1(O)CN1,1.69
C=COC1(CCO)CN1,1.72

isomer,energy
C#CSN/C(Cl)=N\C,0.00
C#CS/C(=N\Cl)NC,0.41
C#CS/C(=N\C)NCl,0.65

isomer,energy
Cc1ccn(C)c1,0.00
C=C1C=CN(C)C1,0.94
C=C1C[C]N(C)C1,2.25
C=C1CC=[N+]([CH2-])C1,2.37

isomer,energy
CCC(=O)C(C)NBr,0.00
CC[C@@]1(O)[C@H](C)N1Br,0.79
CC[C@@]1(O)[C@@H](C)N1Br,0.83

isomer,energy
CC1=CC(C)(C)S1,0.00
C=CC1SC1(C)C,0.04
C=C=CC(C)(C)S,0.75

isomer,energy
C[C@@H]1CS[C@@H](C#N)OCC1=N,0.00
CCCSC(C#N)OCC#N,0.22
CC(C=S)C(=N)COC=C=N,1.86